Loss of ethane, calculated (gas phase, electronic energies; products apart; closed-shell steps only; ±0.6 kcal/mol)

barrier, reaction energy in kcal/mol
CCC/C(=C(/C)O)C(O)(F)Br → C=C(C(C)=O)C(O)(F)Br.CC: 63.3, 10.3
CCC(N)(O)N(C)C → CC.CN(C)C(N)=O: 68.8, -9.8
BCC(N)(CC)C(C)(C)Cl → B/C=C(\N)C(C)(C)Cl.CC: 79.0, 5.0
CC[C@@]1(S)C[C@@H](C)C1 → CC.CC1CC(=S)C1: 79.3, 19.8
CCC(C)(O)C#CNC → CC.CNC#CC(C)=O: 88.5, 7.5
CC/C(O)=C/C#N → CC.N#CC=C=O: 93.8, 25.1
CCC(F)(CC)NP → CC.CC/C(F)=N/P: 101.7, 16.6